Calculated reaction energies (electronic energies, gas phase; reactants and products apart; closed-shell steps only; from a machine-learned potential, ±0.8 kcal/mol)

# C=COC.CN(C)CC#N
→ COC(C)N=C=CN(C)C: energy change 6.0 kcal/mol  (addition)
→ C=C(N[C]CN(C)C)OC: energy change 28.2 kcal/mol  (addition)


# N#CCc1ccc(F)cc1.O
→ N=C(O)Cc1ccc(F)cc1: energy change -10.8 kcal/mol  (addition)
→ N#CCC1=CCC(O)(F)C=C1: energy change 11.1 kcal/mol  (addition)
→ N#CC[C@@H]1C=CC(F)=C[C@H]1O: energy change 20.7 kcal/mol  (addition)
→ N#CCC1=CC=C(F)C(O)C1: energy change 20.2 kcal/mol  (addition)
→ N#CCC1=C[C@@H](O)[C@H](F)C=C1: energy change 21.6 kcal/mol  (addition)


# C#C/C(=C(\C)C(C)C)C(N)O
→ C#C/C(C=N)=C(\C)C(C)C.O: energy change 10.4 kcal/mol  (loss of water)
→ C=C=C(C(=C)C(C)C)C(N)O: energy change -0.5 kcal/mol  ([1,5] hydrogen shift)
→ C=C=C=C(C)C(C)C.N=CO: energy change 16.7 kcal/mol
→ C#C[C@@]1([C@H](C)C(C)C)N[C@@H]1O: energy change 14.4 kcal/mol


# C=C/C=C\C(F)=C=NC
→ C/N=C1\CC=CC=C1F: energy change -36.9 kcal/mol  (ring closure (ring of 6))
→ C/N=C1/CC=CC=C1F: energy change -33.9 kcal/mol  (ring closure (ring of 6))